Calculated start, saddle point and product (gas phase, electronic energies; ±0.03 eV)

O=C1COC(=O)C(Br)O1 → O=CC(=O)OCC(=O)Br

Start (Å)
O 2.5 -0.9 0.5
C 1.4 -0.5 0.3
C 0.8 0.8 0.8
O -0.6 0.8 1.1
C -1.4 0.1 0.3
O -2.6 0.1 0.4
C -0.7 -0.7 -0.8
Br -0.5 0.5 -2.3
O 0.5 -1.3 -0.4
H 1.0 1.6 -0.0
H 1.3 1.1 1.7
H -1.4 -1.5 -1.2

Saddle point (Å), 1.83 eV above the start
O 2.4 -0.4 -0.5
C 1.4 -0.1 -0.2
C 0.8 0.9 0.8
O -0.6 0.9 0.9
C -1.4 0.1 0.3
O -2.6 0.2 0.3
C -0.8 -1.1 -0.4
Br -0.0 0.4 -2.2
O 0.3 -1.6 0.0
H 1.2 1.9 0.5
H 1.2 0.5 1.7
H -1.5 -1.7 -1.0

Product (Å), 0.69 eV from the start
O 2.6 0.2 -0.8
C 1.5 0.5 -0.7
C 0.8 0.8 0.6
O -0.6 1.0 0.6
C -1.4 0.0 0.3
O -2.6 0.3 0.3
C -1.0 -1.4 0.1
Br 0.3 0.6 -2.3
O 0.0 -1.9 0.5
H 1.2 1.8 0.9
H 1.1 0.0 1.3
H -1.7 -2.0 -0.5

Changing bonds at start, saddle and product (Å; atoms numbered as listed): C2-O9 1.37, 1.86, 3.02; C7-Br8 1.96, 2.44, 3.36; C2-Br8 3.35, 2.41, 1.95